Calculated reaction energies (electronic energies, gas phase; closed-shell steps only; from a machine-learned potential, ±1.1 kcal/mol)

Clc1ccc([C:1]2=C[CH:2]2c2cccc[cH:4]2)[cH:3]c1 → ClC1=C[C@@H:3]2C(=[C:1]=C[CH:2]=C3C=CC=C[C@H:4]32)C=C1 ([3,3] sigmatropic shift): broken C1–C2; formed C3–C4; energy change 41 kcal/mol